Computed reactions and their energies (electronic energies, gas phase; products apart; from a machine-learned potential, ±0.7 kcal/mol)

reactant: CN(C)/C(C=[NH:2])=[CH:1]/C
product: CN(C)C1=C[NH:2][CH:1]1C
bonds: formed C1–N2
reaction energy: 17.0 kcal/mol

reactant: CN(C)/C(C=[NH:3])=[CH:2]/[CH3:1]
product: CN(C)C1=C[NH:3][CH2:1][CH2:2]1
bonds: broken C1–H4; formed C1–N3, C2–H4
reaction energy: -4.7 kcal/mol

reactant: C/[CH:1]=C(\C=N)[N:2](C)[CH3:3]
product: C[CH:1](/C(C=N)=[N:2]/C)[CH3:3]
bonds: broken N2–C3; formed C1–C3
reaction energy: -7.5 kcal/mol

reactant: C/C=[C:1](/N(C)C)[CH:2]=N
product: C/C=[CH:1]/N(C)C.[NH+]#[C-:2]
bonds: broken C1–C2, C2–H3; formed C1–H3
reaction energy: 25.1 kcal/mol

reactant: C/C=[C:1](/N(C)C)[CH:2]=[NH:3]
product: C/C=[CH:1]/N(C)C.[CH:2]#[N:3]
bonds: broken C1–C2, N3–H4; formed C1–H4
reaction energy: 9.8 kcal/mol

reactant: C=[C:1]([NH:2][SiH2:3]C)[O:4]C
product: C=[C:1]=[NH:2].C[SiH2:3][O:4]C
bonds: broken C1–O4, N2–Si3; formed Si3–O4
reaction energy: 18.7 kcal/mol

reactant: C=[C:1]([NH:2][SiH2]C)[O:3]C
product: C=[C:1]=[N:2][SiH2]C.C[OH:3]
bonds: broken C1–O3, N2–H4; formed O3–H4
reaction energy: 25.7 kcal/mol

reactant: COC(=[CH2:1])[NH:2][SiH2]C
product: CO/C([CH3:1])=[N:2]\[SiH2]C
bonds: broken N2–H3; formed C1–H3
reaction energy: -6.0 kcal/mol

reactant: C[SiH2]NC(=[CH2:1])[O:2][CH3:3]
product: C[SiH2]NC([CH2:1][CH3:3])=[O:2]
bonds: broken O2–C3; formed C1–C3
reaction energy: -34.5 kcal/mol

reactant: C=C(CC)[C@@H:1](C)[C@:2](C)([SiH3:3])[O:4][NH2:5]
product: C=C(CC)/[C:1](C)=[C:2](\C)[O:4][SiH3:3].[NH3:5]
bonds: broken C1–H6, C2–Si3, O4–N5; formed Si3–O4, N5–H6
reaction energy: -53.1 kcal/mol

reactant: CC[C:2]([C@@H](C)[C@](C)([SiH3])O[NH2:3])=[CH2:1]
product: CC[C@:2]1([CH3:1])[C@@H](C)[C@](C)([SiH3])O[NH:3]1
bonds: broken N3–H4; formed C1–H4, C2–N3
reaction energy: -18.0 kcal/mol

reactant: C[C@]1([C@@:2](Br)([CH3:1])[Cl:3])CBN1O
product: CC1([C:2](Br)=[CH2:1])CBN1O.[ClH:3]
bonds: broken C1–H4, C2–Cl3; formed Cl3–H4
reaction energy: 18.3 kcal/mol

reactant: C[C@](Cl)(Br)[C@@]1(C)[CH2:1][BH:2][N:3]1[OH:4]
product: C[C@](Cl)(Br)[C@@]1(C)[CH2:1][N:3]1[BH:2][OH:4]
bonds: broken C1–B2, N3–O4; formed C1–N3, B2–O4
reaction energy: -57.6 kcal/mol

reactant: CC(=O)[C:1](CN)([OH:2])[N:3](C)C
product: CC(=O)[C:1](CN)=[O:2].C[NH:3]C
bonds: broken C1–N3, O2–H4; formed N3–H4
reaction energy: 18.0 kcal/mol

reactant: CN(C)C(CN)([C:1](C)=[O:2])[OH:3]
product: CN(C)[C@]1(CN)[C@:1](C)([OH:2])[O:3]1
bonds: broken O3–H4; formed C1–O3, O2–H4
reaction energy: 18.9 kcal/mol

reactant: CC(=[O:1])[C:2](O)(N(C)C)[CH2:3][NH2:4]
product: C/C([OH:1])=[C:2](\O)N(C)C.[CH2:3]=[NH:4]
bonds: broken C2–C3, N4–H5; formed O1–H5
reaction energy: 37.8 kcal/mol

reactant: CN(C)[C:2](CN)([C:1](C)=O)[OH:3]
product: CN(C)[C:2](CN)=[O:3].C[CH:1]=O
bonds: broken C1–C2, O3–H4; formed C1–H4
reaction energy: 5.5 kcal/mol

reactant: CN(C)C(O)(CN)C([CH3:1])=[O:2]
product: CN(C)C(O)(CN)C(=[CH2:1])[OH:2]
bonds: broken C1–H3; formed O2–H3
reaction energy: 15.1 kcal/mol

reactant: CC(=O)[C:1](N(C)C)([OH:2])[CH2:3]N
product: CC(=O)[C:1](N(C)C)=[O:2].N[CH3:3]
bonds: broken C1–C3, O2–H4; formed C3–H4
reaction energy: 5.5 kcal/mol

reactant: C/C(N[NH2:2])=[N:1]\C(Br)=C/F
product: C/C(=[NH+]/[NH-:2])[NH:1]/C(Br)=C\F
bonds: broken N2–H3; formed N1–H3
reaction energy: 26.1 kcal/mol